Loss of chloromethane: 4 computed examples (gas phase, no zero-point energy; products apart; closed-shell steps only; ±0.5 kcal/mol)

reaction energy in kcal/mol
N=C(CS)CCl → CCl.N#CCS: 10.1
CCCC(O)(Cl)CCl → CCCC(=O)Cl.CCl: 8.3
N=C(CS)CCl → CCl.N=C1CS1: 28.5
C/C=C/OC(Cl)OC → C/C=C/OC=O.CCl: -8.6